Calculated reaction path (gas phase, no zero-point energy; ±0.6 kcal/mol)

C/C(=C\O)SCC(C)C → C=C(C)C.CC(=S)CO

Reactant (Å):
C -1.357 1.252 -1.878
C 0.043 1.370 -1.353
C 1.149 1.181 -2.084
O 1.206 0.899 -3.412
S 0.262 1.855 0.327
C -0.525 0.458 1.177
C 0.182 -0.882 1.001
C 1.531 -0.894 1.703
C -0.715 -2.001 1.519
H -1.851 0.364 -1.479
H -1.403 1.181 -2.966
H -1.946 2.119 -1.579
H 2.134 1.265 -1.651
H 0.314 0.847 -3.764
H -0.541 0.744 2.232
H -1.563 0.393 0.849
H 0.343 -1.033 -0.071
H 2.054 -1.833 1.528
H 2.164 -0.077 1.357
H 1.393 -0.783 2.781
H -0.231 -2.971 1.419
H -0.946 -1.849 2.576
H -1.659 -2.036 0.972

Transition state (Å), 48.6 kcal/mol above it:
C -1.493 1.084 -2.075
C -0.244 1.386 -1.296
C 0.828 0.458 -1.333
O 0.902 -0.544 -2.291
S -0.214 2.423 0.005
C -0.259 0.758 1.691
C 0.272 -0.430 1.178
C 1.668 -0.844 1.588
C -0.681 -1.560 0.851
H -1.908 0.110 -1.793
H -1.286 1.059 -3.148
H -2.250 1.836 -1.882
H 1.819 0.830 -1.098
H 0.015 -0.754 -2.592
H 0.352 1.379 2.330
H -1.328 0.852 1.820
H 0.558 -0.057 -0.161
H 2.115 -1.507 0.846
H 2.312 0.027 1.702
H 1.647 -1.378 2.540
H -0.278 -2.210 0.073
H -0.861 -2.175 1.735
H -1.642 -1.170 0.514

Product (Å), at 17.4 kcal/mol:
C -0.950 2.259 -2.000
C 0.221 2.296 -1.072
C 1.210 1.160 -1.218
O 0.609 -0.062 -1.593
S 0.472 3.480 0.008
C -0.879 -0.178 1.345
C -0.235 -1.347 1.262
C 1.217 -1.480 1.611
C -0.917 -2.601 0.800
H -1.611 1.439 -1.715
H -0.617 2.041 -3.016
H -1.498 3.195 -1.968
H 1.892 1.429 -2.027
H 0.106 -0.368 -0.830
H -0.377 0.719 1.681
H -1.928 -0.099 1.093
H 1.795 1.068 -0.302
H 1.788 -1.824 0.746
H 1.636 -0.536 1.952
H 1.354 -2.224 2.398
H -0.402 -3.022 -0.066
H -0.891 -3.358 1.584
H -1.955 -2.415 0.532

Changing bonds at start, saddle and product (Å; atoms numbered as listed): S5-C6 1.81, 2.37, 4.12; C7-H17 1.09, 1.42, 3.52; C3-H17 3.10, 1.31, 1.09


[N-]=[N+]=N/C([O-])=C/C[SiH3] → [O-]C1=NN=NC1C[SiH3] (ring closure (ring of 5))

Reactant (Å):
C 0.289 -0.579 -0.203
C 1.161 0.622 0.053
C -0.293 -0.723 -1.440
O -0.223 -0.028 -2.462
Si 0.226 1.800 1.148
H 0.113 -1.288 0.592
H 2.124 0.363 0.506
H 1.368 1.110 -0.903
H 0.982 3.040 1.510
H -1.038 2.238 0.520
H -0.110 1.154 2.442
N -1.572 -3.393 0.218
N -1.361 -2.675 -0.650
N -1.186 -1.959 -1.615

Transition state (Å), 21.7 kcal/mol above it:
C 0.425 -0.733 -0.299
C 1.159 0.506 0.123
C -0.229 -0.702 -1.560
O -0.039 0.125 -2.465
Si 0.034 1.505 1.223
H 0.681 -1.667 0.177
H 2.083 0.270 0.659
H 1.416 1.091 -0.768
H 0.639 2.807 1.645
H -1.236 1.822 0.540
H -0.269 0.772 2.472
N -1.388 -2.135 0.463
N -1.536 -2.283 -0.696
N -1.262 -1.697 -1.797

Product (Å), at -23.5 kcal/mol:
C 0.560 -0.919 -0.363
C 1.013 0.337 0.377
C -0.075 -0.607 -1.709
O 0.478 0.016 -2.619
Si -0.415 1.233 1.197
H 1.397 -1.605 -0.510
H 1.743 0.090 1.153
H 1.503 0.996 -0.344
H -0.026 2.656 1.398
H -1.640 1.216 0.378
H -0.710 0.705 2.545
N -0.509 -1.618 0.350
N -1.509 -1.688 -0.453
N -1.330 -1.131 -1.685

Changing bonds at start, saddle and product (Å; atoms numbered as listed): C1-N12 3.40, 2.41, 1.46


C=N[C@@]1(F)SCC[C@H]1C → C=CCCS/C(F)=N/C

Reactant (Å):
C 2.807 -0.120 -0.108
N 1.603 -0.114 -0.511
C 0.629 0.649 0.209
F 1.143 1.148 1.401
S 0.079 2.043 -0.834
C -1.585 1.353 -1.093
C -1.476 -0.122 -0.729
C -0.612 -0.188 0.519
C -0.281 -1.597 0.981
H 3.528 -0.700 -0.671
H 3.149 0.427 0.768
H -2.297 1.866 -0.447
H -1.868 1.513 -2.129
H -0.989 -0.671 -1.535
H -2.459 -0.561 -0.556
H -1.120 0.353 1.321
H 0.403 -1.580 1.829
H 0.181 -2.166 0.176
H -1.190 -2.111 1.291

Transition state (Å), 55.7 kcal/mol above it:
C 2.291 -0.629 0.416
N 1.701 0.230 -0.456
C 0.792 1.019 0.049
F 0.963 1.472 1.345
S -0.003 2.211 -1.005
C -1.600 1.350 -1.191
C -1.408 -0.125 -0.897
C -0.732 -0.261 0.440
C -0.192 -1.466 0.905
H 2.996 -1.317 -0.038
H 2.572 -0.272 1.406
H -2.325 1.785 -0.504
H -1.933 1.528 -2.211
H -0.798 -0.598 -1.668
H -2.384 -0.616 -0.884
H -1.107 0.410 1.206
H 1.241 -1.299 0.729
H -0.237 -2.342 0.269
H -0.190 -1.659 1.969

Product (Å), at 17.8 kcal/mol:
C 2.965 0.023 1.147
N 2.276 0.261 -0.114
C 1.157 0.810 -0.089
F 0.538 1.179 1.063
S 0.300 1.278 -1.539
C -1.422 1.313 -0.981
C -2.075 -0.066 -0.896
C -1.517 -0.916 0.201
C -0.807 -2.024 -0.001
H 4.012 -0.174 0.937
H 2.884 0.865 1.832
H -1.474 1.847 -0.035
H -1.921 1.921 -1.735
H -1.959 -0.575 -1.853
H -3.145 0.087 -0.731
H -1.694 -0.574 1.216
H 2.542 -0.856 1.634
H -0.600 -2.382 -1.001
H -0.413 -2.598 0.826

Changing bonds at start, saddle and product (Å; atoms numbered as listed): C3-C8 1.53, 2.03, 3.20; C9-H17 1.09, 1.45, 3.90; C1-H17 3.41, 1.28, 1.09